Easiest reactions found, calculated (electronic energies, gas phase; reactants and products apart; from a machine-learned potential)

Start: C=CC(=S)CN.NC1=C(O)C1
→ C=C[C@](S)(CN)[C@]1(O)C=C1N: barrier 5.6 ± 0.8 kcal/mol, ΔE -30.8 ± 0.8 kcal/mol  (addition)
→ C=CC(CN)SC(=O)C(=C)N: barrier 14.1 ± 0.8 kcal/mol, ΔE -74.0 ± 0.8 kcal/mol
→ C[C@H](C(=S)CN)[C@@]1(N)CC1=O: barrier 15.3 ± 0.8 kcal/mol, ΔE -42.5 ± 0.8 kcal/mol  (addition)

---

Start: C#C/C(F)=C\C.CCBS
→ C#CC(F)(CC)B(S)CC: barrier 19.6 ± 0.7 kcal/mol, ΔE -28.7 ± 0.7 kcal/mol  (addition)
→ CCBSC=C=C(F)CC: barrier 42.3 ± 2.1 kcal/mol, ΔE -19.0 ± 0.7 kcal/mol  (addition)

---

Start: CCC(=N)C(C)(P)N(F)NP
→ CCC(=N)C(C)(P)[N-]N[PH2+]F: barrier 12.4 ± 0.8 kcal/mol, ΔE -6.0 ± 2.2 kcal/mol  ([1,3] shift of a group)
→ CCC(=N)C(C)(P)/N=N/P.F: barrier 14.2 ± 0.8 kcal/mol, ΔE -25.9 ± 0.8 kcal/mol  (loss of hydrogen fluoride)
→ CCC(=N)C(C)(P)/N=[NH+]/[PH-].F: barrier 49.0 ± 0.8 kcal/mol, ΔE -18.5 ± 0.8 kcal/mol  (loss of hydrogen fluoride)